Computed reactions, easiest found (gas phase, electronic energies; products apart; ±0.8 kcal/mol)

reaction, barrier, reaction energy (kcal/mol)
N[C@@](O)(Cl)[C@@]1(Br)CC[C@]12CO2>>Cl.NC(=O)[C@@]1(Br)CC[C@]12CO2  10.3  -3.4
N[C@@](O)(Cl)[C@@]1(Br)CC[C@]12CO2>>Cl.N=C(O)[C@@]1(Br)CC[C@]12CO2  19.1  10.4
N[C@@](O)(Cl)[C@@]1(Br)CC[C@]12CO2>>[NH3+][C@@]([O-])(Cl)[C@@]1(Br)CC[C@]12CO2  39.1  13.1
N[C@@](O)(Cl)[C@@]1(Br)CC[C@]12CO2>>N=C(Cl)[C@@]1(Br)CC[C@]12CO2.O  64.8  17.4
N[C@@](O)(Cl)[C@@]1(Br)CC[C@]12CO2>>N[C@@](O)(Cl)[C@@]1(Br)CC=C1CO  70.9  -6.0
N[C@@](O)(Cl)[C@@]1(Br)CC[C@]12CO2>>Br[C@@H]1CC[C@]12CO2.NC(=O)Cl  72.5  2.1